Isomers, calculated energies in kJ/mol (gas phase, electronic energies; best shapes found; ±2 kJ/mol)

isomer,energy
C=C/C=C\[N+](=O)[O-],0
[O-][N+]1=CCC=CO1,21
O=[N+]([O-])C1C=CC1,35
O=NOC1C=CC1,42

---

isomer,energy
CC(C)=C1COCC1=O,0
C=C(C)C1=C(O)COC1,43
C=C(C)C(=C=O)COC,91

---

isomer,energy
C=CC(=O)C(=C)/N=C\N,0
C=CC1=CCN(C=N)O1,157
C=C1CC=C1O/N=C\N,205
C#C/C(=C\C)O/N=C\N,232
C=C=C(C=C)O/N=C\N,241
C=CC#CCC(N)N=O,291
C=C=C=CCC(N)N=O,332

---

isomer,energy
CCC1N(C)CO[PH]1=O,0
CCC(PO)N(C)C=O,83
CCC1POOCN1C,387

---

isomer,energy
C[C@@]1(N)NNN[Si@@H]1N,0
CC(N)(NN=N)[SiH2]N,70
CC(N)(N)[SiH2]NN=N,92
CC(N)(N=N)[SiH2]NN,161
CC1(N)NNNN[SiH2]1,197
CC(N)(NN)[SiH2]N=N,217
CC(=N)[SiH2]NNNN,243

---

isomer,energy
C=C1SC(C)NC1=S,0
C/C=N/C(=S)C(C)=S,93
C=C(S)C(=S)/N=C/C,97